Computed activation energies (electronic energies, gas phase; closed-shell steps only; from a machine-learned potential, ±1.7 kJ/mol)

Reactant: N#CC#[N+][O-]
Product: O=NC1=C=N1
Barrier: 267 kJ/mol